Lowest calculated barriers found (gas phase, no zero-point energy; products apart; ±3 kJ/mol)

Start: O=CNC(=O)NC(F)(F)F
  O=C/N=C(/O)NC(F)(F)F   Ea = 187 kJ/mol   ΔE = 63 kJ/mol
  N=C(NC(F)(F)F)OC=O   Ea = 205 kJ/mol   ΔE = 105 kJ/mol
  O=CN/C(O)=N\C(F)(F)F   Ea = 216 kJ/mol   ΔE = 73 kJ/mol
  NC(F)(F)F.O=C=NC=O   Ea = 255 kJ/mol   ΔE = 103 kJ/mol
  NC=O.O=C=NC(F)(F)F   Ea = 259 kJ/mol   ΔE = 93 kJ/mol
  F.O=CNC(=O)N=C(F)F   Ea = 299 kJ/mol   ΔE = 142 kJ/mol